Lowest calculated barriers found (electronic energies, gas phase; products apart, ions in contact; closed-shell steps only; from a machine-learned potential)

reaction, reaction energy, barrier (kcal/mol)
C=NSC1(OC)CSC1>>CN=S.COC1=CSC1  39.6 ± 0.6  55.4 ± 0.6
C=NSC1(OC)CSC1>>C=NSC(=C)OC.C=S  29.8 ± 0.6  60.9 ± 2.1
C=NSC1(OC)CSC1>>C=NS.COC1=CSC1  25.5 ± 0.6  61.5 ± 0.7
C=NSC1(OC)CSC1>>C=NSC1=CSC1.CO  20.4 ± 0.6  74.8 ± 0.6
C[Si](C)(C)CO[O-]>>C1OO1.C[Si-](C)C  37.6 ± 0.5  48.1 ± 0.5
C=CC(S)(CBC)[SiH2]N>>C=CC(=C)[SiH2]N.CBS  -4.0 ± 0.6  18.7 ± 0.7
C=CC(S)(CBC)[SiH2]N>>CC[C@H]1BC[C@]1(S)[SiH2]N  7.5 ± 0.6  44.9 ± 0.7
[O-]OCC1CC1>>O=CC1CC1.[OH-]  -39.8 ± 0.3  29.6 ± 0.2
[O-]OCC1CC1>>[CH2-]C1COOC1  13.1 ± 0.2  37.6 ± 0.3
[O-]OCC1CC1>>OOCC1[CH-]C1  26.7 ± 0.2  41.1 ± 0.2
[O-]OCC1CC1>>[CH-]1CCOOC1  8.9 ± 0.2  48.6 ± 0.3
[O-]OCC1CC1>>C1OO1.[CH-]1CC1  55.0 ± 0.2  57.0 ± 0.2
CO[C@]1(N)CO[C@@H]1S>>COC(N)(C=S)CO  -9.5 ± 0.6  38.6 ± 0.6
CO[C@]1(N)CO[C@@H]1S>>CO.N=C1COC1S  17.8 ± 0.6  58.9 ± 0.6
CO[C@]1(N)CO[C@@H]1S>>C=O.CO/C(N)=C\S  11.2 ± 0.6  58.9 ± 2.1
CO[C@]1(N)CO[C@@H]1S>>C=C(N)OC.O=CS  -4.8 ± 0.6  62.7 ± 0.6
CO[C@]1(N)CO[C@@H]1S>>COC[C@]1(N)O[C@@H]1S  2.1 ± 0.6  71.7 ± 0.6
CO[C@]1(N)CO[C@@H]1S>>COC(N)(C=O)CS  -16.8 ± 0.6  75.3 ± 0.6
CO[C@]1(N)CO[C@@H]1S>>CO[C@]1([NH3+])[CH-]O[C@@H]1S  76.1 ± 0.6  79.9 ± 0.6
CC[C@H](C)N1C[C@@H](O)C[C@@H]1Br>>Br.CC[C@H](C)N1C=C[C@H](O)C1  22.9 ± 0.8  21.7 ± 0.8
CC[C@H](C)N1C[C@@H](O)C[C@@H]1Br>>CCC(C)[NH+]1C=CC(O)C1.[Br-]  28.3 ± 0.8  71.6 ± 0.8
CC[C@H](C)N1C[C@@H](O)C[C@@H]1Br>>CC[C@H](C)N(C)[C@@H](Br)CC=O  12.3 ± 0.8  89.6 ± 0.8
CC[C@H](C)N1C[C@@H](O)C[C@@H]1Br>>CC[C@H](C)N(CC=O)[C@H](C)Br  11.1 ± 0.8  91.8 ± 0.8